Calculated reactions, lowest barriers found (gas phase, electronic energies; relative to separate molecules; ±0.8 kcal/mol)

reaction, barrier, reaction energy (kcal/mol)
CC(=O)NC1=CC(=O)C=CC1=O.Cl>>CC(=O)NC1=CC(O)(Cl)C=CC1=O,31,-3
CC(=O)NC1=CC(=O)C=CC1=O.Cl>>CC(=O)NC1(Cl)CC(=O)C=CC1=O,42,-2
CC(=O)NC1=CC(=O)C=CC1=O.Cl>>CC(=O)NC1=CC(=O)CC(Cl)C1=O,56,-11
C#CC1=CC(=O)C=CC1=O.Cl>>C#CC1=CC(O)(Cl)C=CC1=O,24,-3
C#CC1=CC(=O)C=CC1=O.Cl>>C=C=C1C(=O)C=CC(=O)C1Cl,36,-11
C#CC1=CC(=O)C=CC1=O.Cl>>C#CC1(Cl)CC(=O)C=CC1=O,46,-6
C#CC1=CC(=O)C=CC1=O.Cl>>O=C1C=CC(=O)C(=C=CCl)C1,46,-10
C#CC1=CC(=O)C=CC1=O.Cl>>O=C1C=CC(=O)C(/C=C/Cl)=C1,49,-33
C#CC1=CC(=O)C=CC1=O.Cl>>C#CC(=C)C(=O)/C=C\C(=O)Cl,54,8
Cl.O=C1C=CC(=O)C(S)=C1>>O=C1C=CC(O)(Cl)C(S)=C1,28,-2
Cl.O=C1C=CC(=O)C(S)=C1>>O=C1C=CC(=O)C(S)(Cl)C1,35,-5
Cl.O=C1C=CC(=O)C(S)=C1>>O=C1CC(Cl)C(=O)C=C1S,46,-11
Cl.O=C1C=CC(=O)C(S)=C1>>O=C1C=C(S)C(=O)C(Cl)C1,47,-11
Cl.O=C1C=CC(=O)C(S)=C1>>O=C1C=CC(=O)[C@@H](Cl)[C@@H]1S,53,-4